Substituent effects on [R]CC(SC)C(=O)O (loss of carbon dioxide), computed (electronic energies, gas phase; products apart; closed-shell steps only; lowest routes found; ±3 kJ/mol)

R = difluoromethyl: CSC(CC(F)F)C(=O)O → CSCCC(F)F.O=C=O

barrier relative to R = H, reaction energy (kJ/mol)
R = tert-butyl, -34, -22
R = 4-(trifluoromethyl)phenyl, -30, -17
R = propargyl, -28, -21
R = difluoromethyl, -28, -25
R = H, 0, -19
(R = H: 341 kJ/mol)